Calculated reaction path (gas phase, electronic energies; ±0.6 kcal/mol)

C=C(C)C(N)=C=C=O → C=C(C)C(=N)C=C=O ([1,3] hydrogen shift)

Start (Å)
C -0.520 -1.548 0.303
C 0.252 -0.521 -0.061
C 1.670 -0.741 -0.511
C -0.271 0.876 -0.032
N 0.591 1.818 -0.473
C -1.503 1.253 0.389
C -2.582 0.753 0.870
O -3.625 0.444 1.314
H -1.541 -1.408 0.626
H -0.133 -2.557 0.279
H 1.821 -0.410 -1.541
H 1.916 -1.799 -0.468
H 2.380 -0.208 0.123
H 0.288 2.774 -0.475
H 1.510 1.595 -0.799

Saddle point (Å), 40.4 kcal/mol above the start
C -0.496 -1.558 0.304
C 0.331 -0.580 -0.082
C 1.738 -0.840 -0.532
C -0.132 0.815 -0.079
N 0.586 1.849 -0.468
C -1.367 1.383 0.311
C -2.492 0.969 0.803
O -3.542 0.709 1.244
H -1.508 -1.351 0.622
H -0.173 -2.589 0.306
H 1.890 -0.505 -1.558
H 1.963 -1.902 -0.485
H 2.455 -0.312 0.099
H -0.534 2.481 -0.130
H 1.535 1.753 -0.810

Product (Å), -7.0 kcal/mol from the start
C -0.720 -1.361 -0.271
C 0.267 -0.460 -0.234
C 1.710 -0.867 -0.198
C -0.018 1.003 -0.283
N 0.733 1.862 -0.869
C -1.216 1.514 0.380
C -1.942 0.826 1.244
O -2.609 0.257 2.000
H -1.758 -1.072 -0.354
H -0.504 -2.420 -0.251
H 2.216 -0.618 -1.131
H 1.798 -1.941 -0.054
H 2.241 -0.356 0.605
H -1.478 2.553 0.250
H 1.534 1.399 -1.292

Bond lengths, start to saddle to product (Å; atoms in order): N5–H14 1.00, 1.33, 2.57; C6–H14 2.50, 1.45, 1.08


O=C1SCCC(F)C1=O → O=C=C(O)C(F)CC=S

Start (Å)
O 1.833 -2.313 -0.452
C 1.151 -1.398 -0.082
S 1.691 -0.182 1.089
C 0.110 0.684 1.333
C -0.490 1.261 0.054
C -0.491 0.270 -1.111
F 0.575 0.559 -1.955
C -0.271 -1.143 -0.604
O -1.135 -1.977 -0.544
H 0.327 1.474 2.049
H -0.584 -0.006 1.811
H 0.077 2.130 -0.279
H -1.510 1.584 0.262
H -1.403 0.307 -1.700

Saddle point (Å), 61.0 kcal/mol above the start
O 2.085 -2.112 -0.639
C 1.213 -1.395 -0.325
S 1.600 -0.109 1.209
C 0.103 0.683 1.330
C -0.374 1.328 0.097
C -0.422 0.285 -1.140
F 0.508 0.661 -2.080
C -0.187 -1.082 -0.648
O -1.030 -1.382 0.326
H -0.351 0.836 2.300
H -0.852 -0.663 1.075
H 0.349 2.051 -0.277
H -1.345 1.803 0.220
H -1.417 0.348 -1.577

Product (Å), 37.6 kcal/mol from the start
O 1.832 -2.271 -1.553
C 0.935 -1.702 -1.081
S 0.912 0.136 2.307
C 0.586 1.274 1.207
C -0.604 1.254 0.301
C -0.400 0.353 -0.919
F 0.654 0.837 -1.681
C -0.099 -1.066 -0.553
O -0.949 -1.721 0.317
H 1.287 2.094 1.073
H -0.671 -1.475 1.214
H -0.831 2.256 -0.061
H -1.472 0.868 0.837
H -1.300 0.413 -1.536

Changing bonds at start, saddle and product (Å; atoms numbered as listed): C2–S3 1.77, 2.04, 3.85; C4–H11 1.09, 1.67, 3.02; O9–H11 3.12, 1.05, 0.97


COC1(OC)CNN1 → C=N.COC(=N)OC (retro-[2+2] cycloaddition)

Start (Å)
C 0.498 1.841 -0.817
O 0.384 0.996 0.318
C -0.367 -0.170 0.076
O 0.128 -0.886 -0.994
C 1.444 -1.366 -0.770
C -0.640 -0.844 1.419
N -1.975 -0.170 1.424
N -1.808 0.031 -0.049
H 1.006 2.739 -0.482
H -0.482 2.115 -1.216
H 1.072 1.364 -1.611
H 1.705 -1.964 -1.637
H 2.156 -0.548 -0.656
H 1.479 -1.992 0.124
H 0.017 -0.583 2.242
H -0.763 -1.920 1.322
H -1.804 0.738 1.856
H -2.075 0.970 -0.324

Saddle point (Å), 44.7 kcal/mol above the start
C 0.385 1.820 -0.975
O 0.180 1.048 0.201
C -0.497 -0.167 -0.027
O 0.180 -0.973 -0.941
C 1.491 -1.337 -0.539
C -0.685 -0.821 1.342
N -1.719 -0.136 2.088
N -1.823 0.007 -0.588
H 0.915 2.713 -0.664
H -0.562 2.104 -1.437
H 0.978 1.271 -1.706
H 1.934 -1.849 -1.387
H 2.088 -0.460 -0.287
H 1.471 -2.016 0.314
H 0.256 -0.779 1.902
H -0.967 -1.861 1.191
H -1.502 0.862 2.009
H -2.149 0.922 -0.269

Product (Å), -18.3 kcal/mol from the start
C 0.541 2.139 -1.445
O -0.051 1.327 -0.429
C -0.434 0.079 -0.800
O 0.294 -0.460 -1.809
C 1.539 -0.985 -1.357
C -1.330 -1.369 2.874
N -1.718 -0.163 2.970
N -1.374 -0.558 -0.258
H 0.733 3.099 -0.980
H -0.144 2.263 -2.282
H 1.474 1.715 -1.807
H 2.073 -1.332 -2.235
H 2.131 -0.222 -0.847
H 1.364 -1.821 -0.680
H -0.305 -1.693 3.054
H -2.046 -2.133 2.590
H -0.936 0.434 3.234
H -1.835 0.028 0.432

Changing bonds at start, saddle and product (Å; atoms numbered as listed): C3–C6 1.53, 1.53, 4.05; N7–N8 1.50, 2.68, 3.27